Ring closure (ring of 5): 4 computed examples (electronic energies, gas phase)

reaction energy in kJ/mol
C[C@H](F)[C@]1(N)CCBOC1=O>>CC(F)C12CC[BH-]([NH2+]1)OC2=O  -50 ± 3
C=CN=C=C=C=C=O>>[O-]C#CC1=C=[N+]=CC1  119 ± 9
C/C(=C(/N)[O-])c1ccc(C)cc1>>CC1=CC2[NH2+]C([O-])=C(C)C2=C[CH-]1  207 ± 4
C#CN(CO)N=C>>OC[N+]1=NCC=[C-]1  22 ± 2